Lowest calculated barriers found (gas phase, electronic energies; products apart; ±0.6 kcal/mol)

C=C(C)[C@]1(O)N[C@@]1(C)S
* C=C(C)C(N)(O)C(C)=S, energy change -16 kcal/mol, barrier 27 kcal/mol
* C=C(S)NC(O)=C(C)C, energy change -10 kcal/mol, barrier 39 kcal/mol
* C=C(C)C(O)(S)C(C)=N, energy change -15 kcal/mol, barrier 41 kcal/mol
* C=C(C)C(=O)N[C-](C)[SH2+], energy change +31 kcal/mol, barrier 51 kcal/mol
* C=C(C)C1=NC1(C)S.O, energy change +17 kcal/mol, barrier 59 kcal/mol  (loss of water)
* C=C(C)C(N)(O)C(=C)S, energy change -10 kcal/mol, barrier 62 kcal/mol
* C=C(C)C1(O)N=C1C.S, energy change +22 kcal/mol, barrier 64 kcal/mol  (loss of hydrogen sulfide)


C/N=C/[C@H](OCF)[C@@H](N)S
* C/N=C/[C@H](OCF)[C@@H]([NH3+])[S-], energy change +16 kcal/mol, barrier 30 kcal/mol  ([1,3] hydrogen shift)
* CN/C=C/OCF.NC=S, energy change +15 kcal/mol, barrier 35 kcal/mol
* C/N=C/C(C=N)OCF.S, energy change +18 kcal/mol, barrier 48 kcal/mol  (loss of hydrogen sulfide)
* CN/C=C/C(N)S.O=CF, energy change 0 kcal/mol, barrier 55 kcal/mol